Calculated start, saddle point and product (gas phase, no zero-point energy; from a machine-learned potential, ±0.5 kcal/mol)

CCCCCOCC → C=CCCC.CCO (loss of ethanol)

24
reactant, positions in Å
C -3.67 0.16 1.63
C -2.15 0.28 1.61
C -1.59 0.23 0.19
C -0.07 0.36 0.15
C 0.44 0.31 -1.28
O 1.84 0.49 -1.38
C 2.59 -0.67 -1.08
C 4.05 -0.34 -1.20
H -4.13 0.96 1.06
H -3.98 -0.79 1.18
H -4.06 0.19 2.64
H -1.70 -0.52 2.20
H -1.85 1.22 2.08
H -2.04 1.04 -0.40
H -1.90 -0.70 -0.28
H 0.24 1.30 0.60
H 0.37 -0.45 0.74
H 0.16 -0.64 -1.75
H -0.01 1.11 -1.86
H 2.31 -1.47 -1.77
H 2.36 -1.02 -0.06
H 4.28 0.00 -2.21
H 4.66 -1.21 -0.98
H 4.32 0.46 -0.51

24
transition state, 72.9 kcal/mol above the reactant
C -3.35 0.06 1.69
C -1.97 0.61 1.39
C -1.65 0.60 -0.10
C -0.33 1.28 -0.42
C 0.40 0.94 -1.57
O 1.74 0.05 -0.54
C 2.26 -1.27 -0.66
C 3.77 -1.25 -0.69
H -4.12 0.65 1.20
H -3.45 -0.97 1.34
H -3.56 0.07 2.76
H -1.21 0.04 1.92
H -1.89 1.64 1.76
H -2.47 1.08 -0.64
H -1.62 -0.44 -0.46
H -0.23 2.30 -0.07
H 0.73 0.52 0.07
H 0.11 0.09 -2.18
H 1.08 1.64 -2.03
H 1.86 -1.72 -1.57
H 1.91 -1.87 0.18
H 4.13 -0.66 -1.53
H 4.17 -2.26 -0.80
H 4.17 -0.82 0.22

24
product, 11.0 kcal/mol relative to the reactant
C -2.12 0.01 1.96
C -1.23 0.85 1.05
C -1.66 0.77 -0.41
C -0.83 1.62 -1.31
C -0.16 1.18 -2.38
O 2.09 0.23 -0.12
C 1.82 -1.13 -0.43
C 2.75 -1.99 0.39
H -3.15 0.34 1.90
H -2.09 -1.04 1.66
H -1.80 0.07 3.00
H -0.19 0.52 1.14
H -1.25 1.89 1.38
H -2.71 1.09 -0.48
H -1.63 -0.27 -0.76
H -0.79 2.68 -1.07
H 1.49 0.78 -0.64
H -0.18 0.14 -2.66
H 0.42 1.85 -3.00
H 1.98 -1.31 -1.50
H 0.78 -1.37 -0.21
H 3.78 -1.73 0.17
H 2.60 -3.04 0.16
H 2.57 -1.83 1.45

Changing bonds at start, saddle and product (Å; atoms numbered as listed): C4-H17 1.09, 1.39, 2.56; C5-O6 1.41, 1.91, 3.33; O6-H17 2.74, 1.27, 0.96


N/C(Br)=C1/NC(F)C=C1S → F.N/C(Br)=C1/N=CC=C1S (loss of hydrogen fluoride)

16
reactant, positions in Å
N 2.13 -0.12 -1.68
C 1.72 0.19 -0.39
Br 3.09 0.91 0.69
C 0.51 -0.01 0.17
N 0.17 0.25 1.51
C -1.24 0.30 1.64
F -1.72 1.64 1.61
C -1.72 -0.43 0.43
C -0.70 -0.56 -0.44
S -0.73 -1.29 -2.03
H 1.39 -0.01 -2.37
H 2.95 0.39 -1.96
H 0.69 0.98 1.98
H -1.59 -0.08 2.60
H -2.74 -0.73 0.29
H -2.06 -1.23 -2.17

16
transition state, 29.5 kcal/mol above the reactant
N 2.06 -0.02 -1.68
C 1.70 0.16 -0.39
Br 3.05 0.84 0.70
C 0.48 -0.11 0.15
N 0.14 0.18 1.47
C -1.19 0.03 1.61
F -1.06 2.18 1.93
C -1.73 -0.55 0.44
C -0.71 -0.63 -0.47
S -0.75 -1.33 -2.07
H 1.33 -0.12 -2.37
H 2.92 0.39 -1.98
H 0.41 1.07 1.91
H -1.67 0.23 2.55
H -2.75 -0.86 0.31
H -2.08 -1.25 -2.22

16
product, -14.8 kcal/mol relative to the reactant
N 1.77 0.09 -1.82
C 1.40 0.39 -0.58
Br 2.64 1.39 0.39
C 0.20 0.04 -0.00
N -0.13 0.41 1.29
C -1.32 -0.11 1.53
F 0.90 1.74 3.30
C -1.83 -0.83 0.42
C -0.88 -0.73 -0.57
S -0.96 -1.50 -2.15
H 1.17 -0.50 -2.38
H 2.69 0.33 -2.14
H 0.59 1.27 2.54
H -1.80 0.04 2.49
H -2.77 -1.35 0.35
H -1.53 -0.48 -2.81

Bond lengths, start to saddle to product (Å; atoms in order): N5-H13 1.01, 1.03, 1.68; C6-F7 1.42, 2.17, 3.39; F7-H13 2.52, 1.83, 0.95